Loss of methane: 8 computed examples (electronic energies, gas phase; closed-shell steps only; machine-learned potential)

barrier in eV
C/C(=N\N(C)C)C(C)F>>C.C=C(/N=N/C)C(C)F  3.17 ± 0.03
CSN(C)NC(C)C>>C.C/C=N\N(C)SC  4.34 ± 0.02
C[C@@](F)(Br)[C@@](C)(F)S>>C.CC(F)(Br)C(F)=S  4.07 ± 0.09
C=NSC(C)(O)C#CC>>C.C=NSC(=O)C#CC  4.01 ± 0.03
CCN(C=O)CC(C)=N>>C.CCN(C=O)CC#N  4.40 ± 0.03
CC1(C)CCC=C1N>>C.CC1=C(N)C=CC1  3.37 ± 0.02
C[C@H]1C=C(CS)N[C@H]1CO>>C.OCC1C=CC(CS)=N1  3.34 ± 0.03
C[C@]1(O)C(S)=CC[C@@H]1Br>>C.OC1=C(S)C=CC1Br  3.31 ± 0.03